Reactions found by calculation (gas phase, electronic energies; relative to the pair in contact; products in contact; closed-shell steps only; machine-learned potential)

COC(=O)[CH2:1][N:2]=C=N.[Cl-:3] → COC(=O)[CH2:1][Cl:3].[NH-]C#[N:2] (substitution at carbon): broken C1-N2; formed C1-Cl3; barrier 33 ± 1 kcal/mol, ΔE +21 ± 1 kcal/mol

CO[C:3]([CH2:1]N=C=[NH:2])=[O:4].[Cl-:5] → C(=N[CH2:1][Cl:5])=[N-:2].CO[C:3][OH:4] (exchange): broken C1-C3, N2-H6; formed C1-Cl5, O4-H6; barrier 72 ± 1 kcal/mol, ΔE +51 ± 1 kcal/mol

N#Cc1ccc([CH2:1][N:2]=C=N)cc1.[Cl-:3] → N#Cc1ccc([CH2:1][Cl:3])cc1.[NH-]C#[N:2] (substitution at carbon): broken C1-N2; formed C1-Cl3; barrier 30 ± 1 kcal/mol, ΔE +16 ± 1 kcal/mol

Cc1ccc([CH2:1][N:2]=C=N)cc1.[Cl-:3] → Cc1ccc([CH2:1][Cl:3])cc1.[NH-]C#[N:2] (substitution at carbon): broken C1-N2; formed C1-Cl3; barrier 66 ± 2 kcal/mol, ΔE +22 ± 1 kcal/mol

CC#CC[N:1]=C=[NH:2].[Cl-] → CC#CC[NH:1]C#[N:2].[Cl-] (hydrogen shift, carried by another molecule): broken N2-H3; formed N1-H3; barrier 20 ± 1 kcal/mol, ΔE -12 ± 1 kcal/mol

C(=[N:1]CC#C[CH3:3])=[NH:2].[Cl-:4] → C(#C[CH2-:3])C[NH:1]C#[N:2].[ClH:4] (exchange): broken N2-H5, C3-H6; formed N1-H6, H5-Cl4; barrier 55 ± 1 kcal/mol, ΔE +38 ± 1 kcal/mol

CC#[C:2][CH2:1]N=C=N.[Cl-:3] → CC#[C-:2].N=C=N[CH2:1][Cl:3] (substitution at carbon): broken C1-C2; formed C1-Cl3; barrier 72 ± 1 kcal/mol, ΔE +64 ± 1 kcal/mol

C[Si](C)(C)CN=C=[NH:1].N#[C-:2] → C[Si](C)(C)CN=C=[N-:1].N#[CH:2] (hydrogen transfer between molecules): broken N1-H3; formed H3-C2; barrier 1 ± 1 kcal/mol, ΔE -5 ± 1 kcal/mol

C[Si](C)(C)[CH2:1][N:2]=C=N.N#[C-:3] → C[Si](C)(C)[CH2:1][C:3]#N.[NH-]C#[N:2] (substitution at carbon): broken C1-N2; formed C1-C3; barrier 67 ± 1 kcal/mol, ΔE -22 ± 1 kcal/mol

N#[C-:2].N=[C:1]=NCC=O → N#[C:2]/[C:1]([NH-])=N\CC=O (addition): formed C1-C2; barrier 7 ± 1 kcal/mol, ΔE -12 ± 1 kcal/mol

N#[C-:2].N=C=NC[CH:1]=O → N#[C:2][CH:1]([O-])CN=C=N (addition): formed C1-C2; barrier 7 ± 1 kcal/mol, ΔE +1 ± 1 kcal/mol

N#[C-:3].N=C=[N:2][CH2:1]C=O → N#[C:3][CH2:1]C=O.[NH-]C#[N:2] (substitution at carbon): broken C1-N2; formed C1-C3; barrier 28 ± 1 kcal/mol, ΔE -19 ± 1 kcal/mol

N#[C-:2].N=C=[N:1]CC=O → N#[C:2][N:1]([C-]=N)CC=O (addition): formed N1-C2; barrier 51 ± 1 kcal/mol, ΔE +26 ± 1 kcal/mol

CO[C:1](=O)CN=C=N.N#[C-:2] → CO[C:1]([O-])(CN=C=N)[C:2]#N (addition): formed C1-C2; barrier 9 ± 1 kcal/mol, ΔE +2 ± 1 kcal/mol

COC(=O)[CH2:1]N=C=N.N#[C-:2] → CO/C([O-])=[CH:1]/N=C=N.N#[CH:2] (hydrogen transfer between molecules): broken C1-H3; formed H3-C2; barrier 12 ± 1 kcal/mol, ΔE +7 ± 1 kcal/mol

COC(=O)CN=[C:1]=N.[C-]#[N:2] → [C-]#[N+:2]/[C:1]([NH-])=N\CC(=O)OC (addition): formed C1-N2; barrier 17 ± 1 kcal/mol, ΔE +5 ± 1 kcal/mol

N#[C-:3].N=C=NC[CH2:1][Cl:2] → N#[C:3][CH2:1]CN=C=N.[Cl-:2] (substitution at carbon): broken C1-Cl2; formed C1-C3; barrier 14 ± 1 kcal/mol, ΔE -41 ± 1 kcal/mol

N#[C-:4].N=C=N[CH2:1][CH2:2][Cl:3] → N#[CH:4].N=C=N[CH:1]=[CH2:2].[Cl-:3] (loss of chloride): broken C1-H5, C2-Cl3; formed H5-C4; barrier 20 ± 1 kcal/mol, ΔE -5 ± 1 kcal/mol

N#[C-:3].N=C=[N:2][CH2:1]CCl → N#[C:3][CH2:1]CCl.[NH-]C#[N:2] (substitution at carbon): broken C1-N2; formed C1-C3; barrier 31 ± 1 kcal/mol, ΔE -22 ± 1 kcal/mol

ClCCN=[C:1]=[NH:2].N#[C-:3] → ClCC[N+]#[C-:1].[N-]=[C:3]=[NH:2] (substitution at nitrogen): broken C1-N2; formed N2-C3; barrier 48 ± 1 kcal/mol, ΔE +2 ± 1 kcal/mol

CC#CCN=C=[NH:1].[C-]#[N:2] → CC#CCN=C=[N-:1].[C-]#[NH+:2] (hydrogen transfer between molecules): broken N1-H3; formed H3-N2; barrier 1 ± 1 kcal/mol, ΔE 0 ± 1 kcal/mol

C[C:1]#CCN=C=N.N#[C-:2] → C/[C:1](=[C-]/CN=C=N)[C:2]#N (addition): formed C1-C2; barrier 24 ± 1 kcal/mol, ΔE +1 ± 1 kcal/mol

CC#[C:2][CH2:1]N=C=N.N#[C-:3] → CC#[C-:2].N#[C:3][CH2:1]N=C=N (substitution at carbon): broken C1-C2; formed C1-C3; barrier 67 ± 1 kcal/mol, ΔE +32 ± 1 kcal/mol

COCCN=C=[NH:1].N#[C-:2] → COCCN=C=[N-:1].N#[CH:2] (hydrogen transfer between molecules): broken N1-H3; formed H3-C2; barrier 0 ± 1 kcal/mol, ΔE -6 ± 1 kcal/mol

COCCN=[C:1]=N.N#[C-:2] → COCC/N=[C:1](/[NH-])[C:2]#N (addition): formed C1-C2; barrier 21 ± 1 kcal/mol, ΔE -5 ± 1 kcal/mol

N#[C-:4].N=[C:1]=NCC[O:2][CH3:3] → N#[C:4][CH3:3].[NH-][C:1]1=NCC[O:2]1 (exchange): broken O2-C3; formed C1-O2, C3-C4; barrier 40 ± 1 kcal/mol, ΔE -20 ± 1 kcal/mol

COCC[N:1]=C=N.N#[C-:2] → COCC[N:1]([C-]=N)[C:2]#N (addition): formed N1-C2; barrier 50 ± 1 kcal/mol, ΔE +28 ± 1 kcal/mol

COCCN=[C:1]=[NH:2].N#[C-:3] → COCC[N+]#[C-:1].[N-]=[C:3]=[NH:2] (substitution at nitrogen): broken C1-N2; formed N2-C3; barrier 57 ± 1 kcal/mol, ΔE +8 ± 1 kcal/mol

CN=C=[NH:1].N#[C-:2] → CN=C=[N-:1].N#[CH:2] (hydrogen transfer between molecules): broken N1-H3; formed H3-C2; barrier 0 ± 1 kcal/mol, ΔE -6 ± 1 kcal/mol

C[N:1]=[C:2]=N.N#[C-:3] → C[N:1]=[C:3]=[N-].[NH+]#[C-:2] (substitution at nitrogen): broken N1-C2; formed N1-C3; barrier 43 ± 1 kcal/mol, ΔE +2 ± 1 kcal/mol

C[N:1]=C=N.N#[C-:2] → C[N:1]([C-]=N)[C:2]#N (addition): formed N1-C2; barrier 48 ± 1 kcal/mol, ΔE +28 ± 1 kcal/mol

CN=C=[NH:1].N#[C-:2] → C/N=[C-]/[NH:1][C:2]#N (addition): formed N1-C2; barrier 51 ± 1 kcal/mol, ΔE +22 ± 1 kcal/mol

CCN=C=[NH:1].[CH2-]C#[N:2] → C=C=[NH:2].CCN=C=[N-:1] (hydrogen transfer between molecules): broken N1-H3; formed H3-N2; barrier 3 ± 1 kcal/mol, ΔE -1 ± 1 kcal/mol

CCN=C=[NH:1].N#C[CH2-:2] → CCN=C=[N-:1].N#C[CH3:2] (hydrogen transfer between molecules): broken N1-H3; formed H3-C2; barrier 6 ± 1 kcal/mol, ΔE -24 ± 1 kcal/mol